[R]CN=C=S with methyl vinyl ether (addition): calculated barriers for 8 substituents R (gas phase, no zero-point energy; relative to separate molecules; lowest routes found; ±0.7 kcal/mol)

R = carboxymethyl: C=COC.O=C(O)CCN=C=S → COC(C)C(=S)/N=C\CC(=O)O

barrier, kcal/mol
C=COC.[SiH3]CN=C=S → COC(C)C(=S)/N=C\[SiH3]: 42.6
C=CCN=C=S.C=COC → C=C/C=N\C(=S)C(C)OC: 36.5
C=COC.O=C(O)CCN=C=S → COC(C)C(=S)/N=C\CC(=O)O: 41.4
C=COC.CSCN=C=S → COC(C)C(=S)/N=C\SC: 40.6
C=COC.CN=C=S → C=NC(=S)C(C)OC: 43.3
C=COC.CP(C)CN=C=S → COC(C)C(=S)/N=C\P(C)C: 45.6
C=COC.O=CCN=C=S → COC(C)C(=S)/N=C\C=O: 35.7
C=COC.S=C=NCBr → COC(C)C(=S)/N=C\Br: 42.1